Calculated reactions (gas phase, no zero-point energy; machine-learned potential, ±0.7 kcal/mol)

Start: C=C/C(=N/CC)C(=S)N[SiH3]
- C=CC(=N/CC)/C(S)=N\[SiH3]: activation energy 42.7 kcal/mol  ([1,3] hydrogen shift)
- CC=C=NCC.[SiH3]N=C=S: activation energy 60.7 kcal/mol
- C=C/C(N=C)=C(\N[SiH3])SC: activation energy 74.1 kcal/mol  ([1,5] shift of a group)
- C/C=C(/C(=S)N[SiH3])N1CC1: activation energy 77.7 kcal/mol